Calculated relative energies of isomers, eV (gas phase, electronic energies; best shapes found; machine-learned potential, ±0.02 eV)

C=CC=C=C=NC=C < C=C=NC#CCC=C < C#CN=C=CCC=C < C=C1CC2CC2=C=N1 < C=C=N[C]/C=C\C=C < C=C=N[C]C1CC1=C < C=C=N[C][C@]12C[C@H]1C2
0.00, 0.48, 0.63, 0.89, 0.98, 1.92, 2.01

---

C=C1CC2(CS2)C1=N < C=C=C1NSCC1=C < C=C1CC2=C1NSC2 < C[C@@]12C[C@@]13CSN=C32 < CC1=CC2=C1NSC2
0.00, 0.54, 0.63, 1.62, 2.02